Calculated barriers for different R in [R]CS with isoprene (addition) (gas phase, no zero-point energy; relative to separate molecules; lowest routes found; machine-learned potential, ±0.7 kcal/mol)

R = cyano: C=CC(=C)C.N#CCS → CC(C)=CCSCC#N

barrier, reaction energy (kcal/mol)
H: 33.6, -20.6
trifluoromethoxy: 31.2, -22.2
dihydroxyboryl: 38.9, -20.8
vinyl: 34.4, -21.3
cyano: 41.1, -24.7
formyl: 28.0, -22.1
trifluoromethyl: 31.8, -23.1
allyl: 34.6, -19.7